Computed reactions and their energies (gas phase, no zero-point energy; reactants and products apart; closed-shell steps only)

reactant: CCSNS.NC1C/C1=C\Cl
product: CCSN(S)[C@]1(CCl)C[C@H]1N
reaction energy: -33.7 ± 0.8 kcal/mol

reactant: CCSNS.NC1C/C1=C\Cl
product: N[C@H]1C[C@]1(CCl)CCSNS
reaction energy: -38.2 ± 0.8 kcal/mol

reactant: CC(=O)[C@H](C)[C@@H]1ONCN1N
product: C[C@@H]1[C@@H]2ONCN2N[C@]1(C)O
reaction energy: -10.2 ± 0.8 kcal/mol

reactant: CC(=O)[C@H](C)[C@@H]1ONCN1N
product: CC(=O)[C@H](C)[C@H](O)N(N)C=N
reaction energy: -38.3 ± 0.8 kcal/mol

reactant: CC(=O)[C@H](C)[C@@H]1ONCN1N
product: C=C(O)[C@H](C)[C@@H]1ONCN1N
reaction energy: +15.0 ± 0.8 kcal/mol

reactant: CC(=O)[C@H](C)[C@@H]1ONCN1N
product: C.C[C@H]1C(=O)N2CN(N)[C@H]1O2
reaction energy: +7.0 ± 0.8 kcal/mol

reactant: CCC(C)(NC)C(C)=C=O
product: C=[NH+]C(C)(CC)/C(C)=C/[O-]
reaction energy: +33.1 ± 0.7 kcal/mol

reactant: CCC(C)(NC)C(C)=C=O
product: CC.CC1=C(C)N(C)C1=O
reaction energy: +12.0 ± 0.7 kcal/mol

reactant: CCC(C)(NC)C(C)=C=O
product: C.CCC1=C(C)C(=O)N1C
reaction energy: +10.8 ± 0.7 kcal/mol

reactant: CCC(C)(NC)C(C)=C=O
product: C/N=C(/C)C(C)=C=O.CC
reaction energy: +13.0 ± 0.7 kcal/mol

reactant: CCCP(N)ONC
product: CCCP(NC)ON
reaction energy: +4.9 ± 0.6 kcal/mol

reactant: CCCP(N)ONC
product: C=N.CCCP(N)O
reaction energy: -20.0 ± 0.6 kcal/mol

reactant: CCCP(N)ONC
product: CCCP=N.CNO
reaction energy: +43.3 ± 0.6 kcal/mol

reactant: CCCP(N)ONC
product: CCC.CNOP=N
reaction energy: +20.0 ± 0.6 kcal/mol

reactant: CCC1=CCCN1CC
product: C=C.CCC1=NCCC1
reaction energy: +14.6 ± 0.6 kcal/mol

reactant: CCC1=CCCN1CC
product: CCC#CCCNCC
reaction energy: +28.5 ± 0.6 kcal/mol

reactant: ON1SCON=C1F
product: C=S.O=N/C(F)=N\O
reaction energy: +35.4 ± 2.1 kcal/mol

reactant: ON1SCON=C1F
product: ON1SCO/C1=N/F
reaction energy: +12.1 ± 0.6 kcal/mol

reactant: ON1SCON=C1F
product: O=NSCO/N=C/F
reaction energy: +5.6 ± 0.6 kcal/mol

reactant: ClC1=N[C]CC1.OP1CNC1
product: CC/C(Cl)=N\[C]OP1CNC1
reaction energy: -34.2 ± 2.1 kcal/mol

reactant: C=C1SBC1(C)O
product: C=C1S[BH2-]CC1=[OH+]
reaction energy: +11.2 ± 0.5 kcal/mol

reactant: C=C1SBC1(C)O
product: C=C([BH-]=S)C(C)=[OH+]
reaction energy: +16.4 ± 0.5 kcal/mol

reactant: C=C1SBC1(C)O
product: C[C@@]1(O)B2S[C@@]21C
reaction energy: +42.0 ± 0.5 kcal/mol

reactant: C=C1SBC1(C)O
product: CC(=S)C1(C)BO1
reaction energy: -2.8 ± 0.5 kcal/mol